Partners for C#CC1=CCC1: lowest calculated barriers found (gas phase, electronic energies; relative to the pair in contact; products in contact)

| partner | products | barrier (kcal/mol) | reaction energy (kcal/mol) |
|---|---|---|---|
| hydroxide | O.[CH-]=C=C1C=CC1 | 2.7 ± 0.3 | -11.1 ± 0.3 |
| methoxide | C#CC1=[C-]CC1.CO | 3.9 ± 0.3 | 2.7 ± 0.3 |
| acetaldehyde enolate | C=CO.[C-]#CC1=CCC1 | 4.1 ± 0.4 | 3.2 ± 0.4 |
| cyanomethanide | N#CC/C=[C-]\C1=CCC1 | 10.3 ± 0.6 | -18.7 ± 0.7 |
| borohydride | B.C=[C-]C1=CCC1 | 20.6 ± 0.5 | 19.0 ± 0.5 |
| bromide | [CH-]=C=C=CCCBr | 45.6 ± 0.5 | 39.5 ± 0.5 |